Computed reactions and barriers (electronic energies, gas phase; products apart)

S=C1OC[CH:3]=C([OH:4])[C:2]1=[O:1]>>S=C1OC[C@H:3]2C(=[O:4])[C@@:2]12[OH:1]
broken O4-H5; formed O1-H5, C2-C3
ΔE = 114 ± 3 kJ/mol; Ea = 140 ± 3 kJ/mol

O=C1C(=[S:1])[O:2][CH2:3]C=[C:4]1O>>O=C1C(=[O:2])[S:1][C:4]1(O)C=[CH2:3]
broken O2-C3; formed S1-C4
ΔE = 14 ± 3 kJ/mol; Ea = 191 ± 3 kJ/mol

O=C1C(O)=C[CH2:2]O[C:1]1=S>>O=C1C(=[OH+])C=[CH:2]O[CH:1]1[S-]
broken C2-H3; formed C1-H3
ΔE = 159 ± 9 kJ/mol; Ea = 296 ± 3 kJ/mol

O=C1C(=S)OC[CH:1]=C1[OH:2]>>O=C1C(=S)OC[CH2:1]C1=[O:2]
broken O2-H3; formed C1-H3
ΔE = 18 ± 3 kJ/mol; Ea = 318 ± 3 kJ/mol

---

C=C(C)O[CH:4](C)[CH2:3][N:2]=C=[CH2:1]>>C([CH3:1])#[N:2].C=C(C)O[C:4](C)=[CH2:3]
broken N2-C3, C4-H5; formed C1-H5
ΔE = -38 ± 3 kJ/mol; Ea = 187 ± 3 kJ/mol

C=C=N[CH2:1][CH:2](C)[O:3]C(C)=[CH2:4]>>C=C=N/[CH:1]=[CH:2]\C.CC(=[O:3])[CH3:4]
broken C1-H5, C2-O3; formed C4-H5
ΔE = 12 ± 3 kJ/mol; Ea = 204 ± 3 kJ/mol

C=C=NC[CH:1]([CH3:2])[O:3]C(=C)C>>C=C(C)[OH:3].C=C=NC[CH:1]=[CH2:2]
broken C1-O3, C2-H4; formed O3-H4
ΔE = 81 ± 3 kJ/mol; Ea = 293 ± 3 kJ/mol

C=C(C)OC(CN=[C:2]=[CH2:1])[CH3:3]>>C=C(C)OC1CN=[C:2]([CH3:1])[CH2:3]1
broken C3-H4; formed C1-H4, C2-C3
ΔE = -124 ± 3 kJ/mol; Ea = 342 ± 3 kJ/mol

C=C=NCC(C)[O:1][C:2](C)=[CH2:3]>>C=C=NCC(C)[OH:1].C[C:2]#[CH:3]
broken O1-C2, C3-H4; formed O1-H4
ΔE = 131 ± 3 kJ/mol; Ea = 347 ± 3 kJ/mol